Easiest reactions found, calculated (electronic energies, gas phase; products apart; closed-shell steps only)

CC(=O)/C(C)=C/P(C)C
  CC(=O)[C@@]1(C)[C@H](C)P1C   ΔE = 1.2 ± 0.6 kcal/mol, barrier 66.9 ± 2.1 kcal/mol
  C=C(O)/C(C)=C/P(C)C   ΔE = 12.5 ± 0.6 kcal/mol, barrier 67.3 ± 0.6 kcal/mol  ([1,3] hydrogen shift)
  C.C=C(/C=P/C)C(C)=O   ΔE = 26.5 ± 0.6 kcal/mol, barrier 73.7 ± 0.6 kcal/mol  (loss of methane)
  CP(C)[C@@H]1[C@]2(C)O[C@]12C   ΔE = 57.2 ± 0.6 kcal/mol, barrier 74.2 ± 0.6 kcal/mol

---

C/C(=C/c1ccccc1)C1CO1
  CC1=CCOC2C=CC=CC2=C1   ΔE = 5.6 ± 0.5 kcal/mol, barrier 47.9 ± 0.5 kcal/mol  ([1,5] shift of a group)